Lowest calculated barriers found (gas phase, electronic energies; products apart; closed-shell steps only)

**CC(C)(C)C=C=CBr**
* CC1(C)CC1/C=C/Br, Ea = 58.2 ± 2.1 kcal/mol   energy change -5.7 ± 0.6 kcal/mol
* CC1(C)CC1/C=C\Br, Ea = 58.2 ± 2.1 kcal/mol   energy change -6.4 ± 0.6 kcal/mol
* C#CCBr.C=C(C)C, Ea = 60.5 ± 0.6 kcal/mol   energy change 26.4 ± 0.6 kcal/mol
* CC(C)(C)C1C=C1Br, Ea = 63.1 ± 2.1 kcal/mol   energy change 20.3 ± 0.6 kcal/mol
* CC1(C)C=CC(Br)C1, Ea = 111.0 ± 0.6 kcal/mol   energy change -31.5 ± 0.6 kcal/mol
* C.CC(C)=C=C=CBr, Ea = 115.4 ± 0.6 kcal/mol   energy change 25.9 ± 0.6 kcal/mol  (loss of methane)